Calculated reactions (gas phase, no zero-point energy; products apart; machine-learned potential)

CN(OCCl)[C:1](C=S)([NH2:2])[F:3]>>CN(OCCl)[C:1](C=S)=[NH:2].[FH:3]
broken C1-F3, N2-H4; formed F3-H4
activation energy 1.13 ± 0.03 eV, energy change +0.39 ± 0.03 eV

N[C:3](F)(C=[S:4])[N:2](OCCl)[CH3:1]>>ClCO[N:2]=[CH2:1].N/[C:3](F)=C\[SH:4]
broken C1-H5, N2-C3; formed S4-H5
activation energy 1.55 ± 0.03 eV, energy change +0.41 ± 0.03 eV

CN(OCCl)[C:1](N)([F:2])[CH:3]=S>>CN(OCCl)[C:1](N)=[C:3]=S.[FH:2]
broken C1-F2, C3-H4; formed F2-H4
activation energy 1.69 ± 0.03 eV, energy change +0.99 ± 0.03 eV

C[N:1]([O:2]CCl)[C:3](N)(F)[CH:4]=S>>C/[N:1]=[C:3](/N)F.S=[CH:4][O:2]CCl
broken N1-O2, C3-C4; formed O2-C4
activation energy 2.10 ± 0.09 eV, energy change -1.38 ± 0.03 eV

NC(F)(C=S)[N:2]([CH3:1])[O:3]CCl>>ClC[OH:3].NC(F)(C=S)[N:2]=[CH2:1]
broken C1-H4, N2-O3; formed O3-H4
activation energy 2.24 ± 0.03 eV, energy change -0.81 ± 0.03 eV

CN(OCCl)C(F)([NH2:1])[CH:2]=[S:3]>>CN(OCCl)[C@@]1(F)[NH:1][C@@H:2]1[SH:3]
broken N1-H4; formed N1-C2, S3-H4
activation energy 2.55 ± 0.03 eV, energy change +0.67 ± 0.03 eV

C=C/C=C/C=[O+:1]\[C:2](C)(C)[CH3:3]>>C=C/C=C/C=[O+:1]\[CH2:3][CH:2](C)C
broken O1-C2, C3-H4; formed O1-C3, C2-H4
activation energy 1.64 ± 0.02 eV, energy change +0.19 ± 0.02 eV

NC[N:1]1[CH2:2][S:3][C:4]1=O>>NC[N:1]=[CH2:2].O=[C:4]=[S:3]
broken N1-C4, C2-S3
activation energy 1.55 ± 0.02 eV, energy change +0.33 ± 0.02 eV

C1SC(=[O:4])[N:3]1[CH2:2][NH2:1]>>C1SC([OH:4])=[N:3]1.[NH:1]=[CH2:2]
broken N1-H5, C2-N3; formed O4-H5
activation energy 1.76 ± 0.02 eV, energy change +1.75 ± 0.02 eV

NC[N:1]1[CH2:2][S:3][C:4]1=O>>NC[N:1]=[C:4]=O.[CH2:2]=[S:3]
broken N1-C2, S3-C4
activation energy 2.13 ± 0.02 eV, energy change +1.10 ± 0.02 eV

O=[C:4]1SC[N:3]1[CH2:2][NH2:1]>>O=[C:4](SC[N:3]=[CH2:2])[NH2:1]
broken N1-C2, N3-C4; formed N1-C4
activation energy 2.47 ± 0.02 eV, energy change +0.04 ± 0.02 eV

CC1=C(CS)[NH:1][CH2:2]1>>CC(C(CS)=[NH:1])=[CH2:2]
broken N1-C2
activation energy 1.36 ± 0.02 eV, energy change -0.72 ± 0.02 eV

C[C:1]1=[C:2](C[SH:3])NC1>>C[C@H:1]1CN[C@@:2]12C[S:3]2
broken S3-H4; formed C1-H4, C2-S3
activation energy 1.64 ± 0.02 eV, energy change -0.20 ± 0.02 eV

C1NC([CH2:2][SH:3])=C1[CH3:1]>>C1NC(=[CH2:2])C1=[CH2:1].[SH2:3]
broken C1-H4, C2-S3; formed S3-H4
activation energy 2.44 ± 0.02 eV, energy change +0.81 ± 0.02 eV

C[C:1]1=C(CS)N[CH2:2]1>>C[CH:1]1C(CS)=[NH+][CH-:2]1
broken C2-H3; formed C1-H3
activation energy 2.59 ± 0.02 eV, energy change +1.54 ± 0.02 eV

CC1=C([CH2:1][SH:2])N[CH2:3]1>>CC1=[CH:3]NC1=[CH2:1].[SH2:2]
broken C1-S2, C3-H4; formed S2-H4
activation energy 2.65 ± 0.09 eV, energy change +0.94 ± 0.02 eV

CC1=C([CH2:1]S)[NH:2]C1>>CC1=C([CH-:1]S)[NH2+:2]C1
broken C1-H3; formed N2-H3
activation energy 3.20 ± 0.02 eV, energy change +1.80 ± 0.02 eV

CS[C@@:1]1([NH2:2])[C@H](F)[N:4]([Br:5])[O:3]1>>CS[C:1](C(F)[N:4]=[O:3])=[NH:2].[BrH:5]
broken C1-O3, N2-H6, N4-Br5; formed Br5-H6
activation energy 0.57 ± 0.03 eV, energy change -0.06 ± 0.03 eV

C=C1N[CH:1](C)[SiH2:2]1>>C=C(/[NH+]=[CH:1]\C)[SiH2-:2]
broken C1-Si2
activation energy 2.06 ± 0.02 eV, energy change +2.01 ± 0.02 eV

CC1[SiH2]C(=[CH2:1])[NH:2]1>>CC1[SiH2]C([CH3:1])=[N:2]1
broken N2-H3; formed C1-H3
activation energy 2.73 ± 0.02 eV, energy change -0.27 ± 0.02 eV